[1,3] shift of a group: 19 computed examples (electronic energies, gas phase; closed-shell steps only; from a machine-learned potential)

(barrier, reaction energy; eV)
C=C(/C=C(/F)Cl)OBr → O=C(/C=C(/F)Cl)CBr: 0.75 ± 0.09, -1.95 ± 0.02
NC1=CN(C=O)[SiH2]O1 → NC1=COC=N[SiH2]O1: 3.24 ± 0.03, 0.69 ± 0.02
C#C[C@@](F)(C=O)[C@@H](C)F → CC(F)C(=C=CF)C=O: 2.91 ± 0.03, -0.16 ± 0.03
CCCC(=C=NSC)CO → CCCC(C#N)(CO)SC: 1.35 ± 0.09, -1.48 ± 0.03
N=C=C1[C@@H](F)CC[C@@H]1Br → N=C(F)C1=CCCC1Br: 2.07 ± 0.03, -0.82 ± 0.03
CC1=C2C[C@@H](CO2)[C@]1(C)O → C[C@]12C[C@H](CC1=O)[C@]2(C)O: 0.85 ± 0.09, -3.01 ± 0.02
O=C(Cl)C[SiH3] → C=C(Cl)O[SiH3]: 1.63 ± 0.02, -0.01 ± 0.02
C[C@@H]1CO[C@@](O)(C#CCl)C1 → CC1COC(=C=C(O)Cl)C1: 2.57 ± 0.03, -0.21 ± 0.03
C=C(NCCS)OC → CCC(=O)NCCS: 2.96 ± 0.02, -1.51 ± 0.02
NSCC1=CC1 → C=C1CC1SN: 1.55 ± 0.02, -0.59 ± 0.02
COC(=S)N1CCC1(F)Cl → COC1=NC(F)(Cl)CCS1: 2.97 ± 0.03, -0.73 ± 0.03
COC(=N)C(C)F → CNC(=O)C(C)F: 2.62 ± 0.02, -0.77 ± 0.02
CC(=O)[NH+](CO)C(C)=O → CC(=O)O/C(C)=[NH+]\CO: 0.57 ± 0.03, -0.78 ± 0.03
C=C=C(F)C(C)C → C=C(C)/C(F)=C/C: 3.79 ± 0.02, -0.89 ± 0.02
CO/C=N/C(N)(F)N=N → COC(N=N)/N=C(/N)F: 1.79 ± 0.03, 0.21 ± 0.03
C=CC(C)(Br)C(=C)C → C=C/C(C)=C(/C)CBr: 1.64 ± 0.09, -0.14 ± 0.02
O=C(C#CCl)CCCl → O=C(Cl)C#CCCCl: 3.09 ± 0.02, -0.54 ± 0.02
O=C(F)C1=C(S)S1 → FC1=C=C(S)SO1: 1.92 ± 0.09, 0.98 ± 0.02
CC(=O)COC(F)=S → CC(=O)CSC(=O)F: 2.37 ± 0.02, -0.83 ± 0.02